Substituent effects on [R]C=C with methanethiol (addition), computed (gas phase, no zero-point energy; relative to separate molecules; lowest routes found; from a machine-learned potential, ±2 kJ/mol)

R = isopropenyl: C=CC(=C)C.CS → C=C(C)CCSC

R,barrier relative to R = H / kJ/mol,reaction energy / kJ/mol
silyl,-6,-99
H,0,-106
difluoromethyl,5,-108
methoxycarbonyl,5,-95
chloromethyl,6,-102
allyl,6,-97
2-hydroxyethyl,13,-93
isopropenyl,16,-80
vinyl,19,-80
(R = H: 190 kJ/mol)